Partners for N#CCC(F)F: lowest computed barriers found (electronic energies, gas phase; relative to separate molecules; closed-shell steps only; from a machine-learned potential, ±3 kJ/mol)

barrier and reaction energy in kJ/mol
dimethylborane → CB(C)/N=C\CC(F)F   44   -156
formonitrile oxide → FC(F)Cc1ncno1   55   -228
formic acid → N=C(CC(F)F)OC=O   93   -10
N,N-dimethylvinylamine → CC(N=C=CC(F)F)N(C)C   118   19
furan → FC(F)CC1=N[C@H]2C=C[C@@H]1O2   148   54
hydrogen chloride → N=C(Cl)CC(F)F   152   -21
2-methoxybutadiene → C=C=C(CC(=N)CC(F)F)OC   205   32
hydrazine → N=C(CC(F)F)NN   205   -76
ethanol → CCOC(=N)CC(F)F   213   -63
water → N=C(O)CC(F)F   231   -46
trimethylphosphine → C/N=C(/CC(F)F)P(C)C   309   5